Calculated reactions (gas phase, electronic energies; relative to the pair in contact; products in contact; machine-learned potential)

[N-]=[N+]=N[CH2:1][F:2].[O-]N=[O:3] → [F-:2].[N-]=[N+]=N[CH2:1][O:3]N=O (substitution at carbon): broken C1-F2; formed C1-O3; activation energy 28.8 ± 0.6 kcal/mol; reaction energy 16.1 ± 0.6 kcal/mol

O=[N:3][O-].[N-]=[N+:2]=[N:1]CF → N#[N:2].[O-][N+:3]([O-])=[N:1]CF (substitution at nitrogen): broken N1-N2; formed N1-N3; activation energy 31.8 ± 0.6 kcal/mol; reaction energy -44.1 ± 0.6 kcal/mol

[N-]=[N+]=[N:2][CH2:1]F.[O-]N=[O:3] → O=N[O:3][CH2:1]F.[N-]=[N+]=[N-:2] (substitution at carbon): broken C1-N2; formed C1-O3; activation energy 62.5 ± 0.6 kcal/mol; reaction energy 3.8 ± 0.6 kcal/mol

---

[Cl-:3].[N-]=[N+]=N[CH2:1][O:2]C(F)(F)F → FC(F)(F)[O-:2].[N-]=[N+]=N[CH2:1][Cl:3] (substitution at carbon): broken C1-O2; formed C1-Cl3; activation energy 16.8 ± 0.7 kcal/mol; reaction energy -2.3 ± 0.7 kcal/mol

[Cl-:5].[N-]=[N+:3]=[N:2][CH2:1][O:4]C(F)(F)F → FC(F)(F)[O-:4].N#[N:3].[CH:1]#[N:2].[ClH:5] (fragmentation): broken C1-O4, C1-H6, N2-N3; formed H6-Cl5; activation energy 30.6 ± 0.7 kcal/mol; reaction energy -68.7 ± 0.7 kcal/mol

[Cl-:5].[N-]=[N+]=[N:2][CH2:1][O:3][C:4](F)(F)F → F[C:4](F)(F)[Cl:5].[CH2:1]=[O:3].[N-]=[N+]=[N-:2] (loss of formaldehyde): broken C1-N2, O3-C4; formed C4-Cl5; activation energy 82.6 ± 0.8 kcal/mol; reaction energy 38.4 ± 0.7 kcal/mol

---

O[O-:3].[N-]=[N+]=[N:2][CH3:1] → O[O:3][CH3:1].[N-]=[N+]=[N-:2] (substitution at carbon): broken C1-N2; formed C1-O3; activation energy 9.5 ± 0.4 kcal/mol; reaction energy -39.5 ± 0.4 kcal/mol

C[N:1]=[N+:2]=[N-].[O-:3][OH:4] → C[N:1]=[O:3].N#[N:2].[OH-:4] (loss of hydroxide): broken N1-N2, O3-O4; formed N1-O3; activation energy 30.2 ± 0.4 kcal/mol; reaction energy -66.5 ± 0.4 kcal/mol

---

[CH3:1][SH:2].[N-]=[N+]=[N-:3] → [N-]=[N+]=[N:3][CH3:1].[SH-:2] (substitution at carbon): broken C1-S2; formed C1-N3; activation energy 32.1 ± 0.3 kcal/mol; reaction energy 13.8 ± 0.3 kcal/mol

[CH3:1][SH:2].[N-:3]=[N+:4]=[N-:5] → [CH2:1]([S-:2])[N+:4]([NH-:3])=[NH:5] (two become one): broken C1-H6, S2-H7; formed C1-N4, H6-N5, H7-N3; activation energy 54.6 ± 0.4 kcal/mol; reaction energy 12.2 ± 0.3 kcal/mol

---

CC(C)(C)C[SH:1].N#[C-:2] → CC(C)(C)C[S-:1].N#[CH:2] (hydrogen transfer between molecules): broken S1-H3; formed H3-C2; activation energy 1.0 ± 0.6 kcal/mol; reaction energy -4.5 ± 0.6 kcal/mol

CC(C)(C)[CH2:1][SH:2].N#[C-:3] → CC(C)(C)[CH2:1][C:3]#N.[SH-:2] (substitution at carbon): broken C1-S2; formed C1-C3; activation energy 40.2 ± 0.6 kcal/mol; reaction energy -13.2 ± 0.6 kcal/mol

CC(C)(C)[CH2:1][SH:2].[C-]#[N:3] → [C-]#[N+:3][CH2:1]C(C)(C)C.[SH-:2] (substitution at carbon): broken C1-S2; formed C1-N3; activation energy 78.0 ± 0.6 kcal/mol; reaction energy 9.6 ± 0.6 kcal/mol

---

CC(=O)O[CH2:1][SH:2].[Cl-:3] → CC(=O)O[CH2:1][Cl:3].[SH-:2] (substitution at carbon): broken C1-S2; formed C1-Cl3; activation energy 34.1 ± 0.5 kcal/mol; reaction energy 22.0 ± 0.5 kcal/mol

C[C:4](=O)[O:3][CH2:1][SH:2].[Cl-:5] → C[C:4](=O)[Cl:5].[CH2:1]=[O:3].[SH-:2] (loss of formaldehyde): broken C1-S2, O3-C4; formed C4-Cl5; activation energy 41.1 ± 0.5 kcal/mol; reaction energy 35.9 ± 0.5 kcal/mol

---

SCc1cc[cH:1]o1.[NH4+:2] → SCC1=[O+][CH2:1]C=C1.[NH3:2] (hydrogen transfer between molecules): broken N2-H3; formed C1-H3; activation energy 13.7 ± 0.6 kcal/mol; reaction energy 6.3 ± 0.6 kcal/mol

SC[c:1]1ccco1.[NH4+:2] → SC[CH:1]1C=CC=[O+]1.[NH3:2] (hydrogen transfer between molecules): broken N2-H3; formed C1-H3; activation energy 16.3 ± 0.6 kcal/mol; reaction energy 14.1 ± 0.6 kcal/mol

---

CC(=O)[O-:2].C[Si](C)(C)C[SH:1] → CC(=O)[OH:2].C[Si](C)(C)C[S-:1] (hydrogen transfer between molecules): broken S1-H3; formed H3-O2; activation energy 1.8 ± 0.7 kcal/mol; reaction energy 0.0 ± 0.7 kcal/mol

CC(=O)[O-:3].C[Si](C)(C)[CH2:1][SH:2] → CC(=O)[O:3][CH2:1][Si](C)(C)C.[SH-:2] (substitution at carbon): broken C1-S2; formed C1-O3; activation energy 66.2 ± 0.7 kcal/mol; reaction energy 17.2 ± 0.7 kcal/mol